Calculated relative energies of isomers, kcal/mol (electronic energies, gas phase; best shapes found; from a machine-learned potential, ±0.6 kcal/mol)

C=C1/C(=C\C#[O+])N1[S-] < CC1=[N+]([S-])C1=C=C=O < C=C1C(=C=C=O)N1S < C=C1C#CC([O-])=[SH]#[N+]1 < C=C1OC#C/C1=N\S
0.0, 5.0, 9.2, 15.3, 48.3

---

CCC1(CF)NC(O)=C(Cl)S1 < C/C=C(\CF)SC(Cl)C(=N)O < C/C=C(\CF)NC(O)C(=S)Cl < CC/C(=C\F)NC(O)C(=S)Cl < CC/C(CF)=[NH+]\C(O)=C(/[S-])Cl < CC/C(CF)=[NH+]/C(O)=C(\[S-])Cl
0.0, 4.5, 16.0, 17.4, 18.5, 19.1

---

BCC(O)C(C)C < BC(C)(C)C(C)O < [BH3-]C(C)(C)C(C)=[OH+]
0.0, 1.3, 11.4

---

C=C/C(C)=C/C(=O)F < CC1=CCC(=O)C1F < CC1=CCC1C(=O)F < C[C@@]12C=C[C@@H]1[C@@H](F)O2 < C=C=CC/C=C(/O)F < C[C@@]12C=C[C@@H]1[C@@]2(O)F < C=C1[C@H]2C[C@@H]1[C@]2(O)F
0.0, 3.3, 10.3, 42.0, 42.3, 54.4, 54.5

---

C=C1[C@H](C)OC[C@@]1(C)Cl < C[C@@H]1OC[C@]2(C)C[C@]12Cl < C[C@]12CO[C@@]1(C)[C@@H](Cl)C2
0.0, 4.2, 20.2

---

CC1(C)OCCS1 < C[C@@H]1CO[C@@H](C)S1 < CC1COCCS1 < C1COCCSC1 < C=C(C)SCCO < C=CSC(C)CO < C=CCOCCS
0.0, 1.2, 2.9, 7.9, 13.7, 15.5, 26.5